Reactions found by calculation (gas phase, no zero-point energy; relative to separate molecules; products apart, ions in contact; closed-shell steps only; machine-learned potential)

reactant: C/[C:1](Br)=[C:2](\F)C[OH:3]
product: C[C@@H:1](Br)[C@:2]1(F)C[O:3]1
bonds: broken O3–H4; formed C1–H4, C2–O3
barrier: 73.3 ± 0.5 kcal/mol
reaction energy: 3.8 ± 0.5 kcal/mol

reactant: C/C(Br)=[C:1](\F)[CH2:2][OH:3]
product: C/C(Br)=[CH:1]\F.[CH2:2]=[O:3]
bonds: broken C1–C2, O3–H4; formed C1–H4
barrier: 83.1 ± 2.1 kcal/mol
reaction energy: 21.0 ± 0.5 kcal/mol

reactant: CC(N1OS1)[CH:2]=[CH2:1].FO[CH:3]1C[CH:4]=N1
product: C[C@H](N1OS1)[CH2:2][CH2:1][C@@H:4]1C[C:3](OF)=N1
bonds: broken C3–H5; formed C1–C4, C2–H5
barrier: 37.3 ± 0.9 kcal/mol
reaction energy: -33.1 ± 0.9 kcal/mol

reactant: CC(N1OS1)[CH:2]=[CH2:1].FO[CH:3]1C[CH:4]=N1
product: C[C@H](N1OS1)[CH2:2][CH2:1][C@H:4]1C[C:3](OF)=N1
bonds: broken C3–H5; formed C1–C4, C2–H5
barrier: 41.8 ± 0.9 kcal/mol
reaction energy: -34.3 ± 0.9 kcal/mol

reactant: C=C1P[C:1](=[CH2:2])S1.N/[N:3]=C(\CF)[OH:4]
product: C=C1P[C:1]([CH3:2])([N:3](N)C(CF)=[O:4])S1
bonds: broken O4–H5; formed C1–N3, C2–H5
barrier: 25.1 ± 0.8 kcal/mol
reaction energy: -29.2 ± 0.8 kcal/mol

reactant: C=C1P[C:2](=[CH2:1])S1.O/C(CF)=N/[NH2:3]
product: C=C1P[CH:2]([CH2:1][NH:3]/N=C(/O)CF)S1
bonds: broken N3–H4; formed C1–N3, C2–H4
barrier: 77.0 ± 0.9 kcal/mol
reaction energy: -16.9 ± 0.8 kcal/mol

reactant: C/[O+:3]=[C:1](\Cc1ccc(F)cc1)[OH:2]
product: C[OH:3].Fc1ccc(C[C:1]#[O+:2])cc1
bonds: broken C1–O3, O2–H4; formed O3–H4
barrier: 48.8 ± 0.8 kcal/mol
reaction energy: 19.5 ± 0.8 kcal/mol

reactant: C1=C[C:1]2=[C:2](CS2)O1.O=[C:3]=C1[BH:4][CH:5]1Cl
product: O=[C:3]1C(=[BH:4])[C@H:5](Cl)[C@@:2]23CS[C@:1]21C=CO3
bonds: broken B4–C5; formed C1–C3, C2–C5
barrier: 18.1 ± 0.9 kcal/mol
reaction energy: -39.6 ± 0.9 kcal/mol

reactant: C1SC2=C1O[CH:1]=[CH:2]2.O=[C:3]=C1B[CH:4]1Cl
product: O=[C:3](C1=[C:4](Cl)B1)[CH:2]1C2=C(CS2)O[CH2:1]1
bonds: broken C4–H5; formed C1–H5, C2–C3
barrier: 35.6 ± 0.9 kcal/mol
reaction energy: -19.9 ± 0.9 kcal/mol

reactant: B[C:3](C)=C(O)[OH:4].N#CC(=[NH:1])[OH:2]
product: B[CH:3](C)C(O)=[O:4].N#CC([NH2:1])=[O:2]
bonds: broken O2–H5, O4–H6; formed N1–H6, H5–C3
barrier: 1.1 ± 0.8 kcal/mol
reaction energy: -20.1 ± 0.8 kcal/mol

reactant: BC(C)=[C:3]([OH:4])[OH:5].N#CC(=[NH:1])[OH:2]
product: BC(C)=[C:3]=[O:4].N#CC([NH2:1])=[O:2].[OH2:5]
bonds: broken O2–H6, C3–O5, O4–H7; formed N1–H7, H6–O5
barrier: 9.1 ± 0.8 kcal/mol
reaction energy: -1.8 ± 0.8 kcal/mol

reactant: CC1(CBr)CC([OH:1])=[CH:2]C1=O
product: CC1(CBr)CC(=[O:1])[CH2:2]C1=O
bonds: broken O1–H3; formed C2–H3
barrier: 66.6 ± 0.7 kcal/mol
reaction energy: 0.2 ± 0.7 kcal/mol

reactant: C[C:1]1(CBr)C(=[O:3])C=C(O)[CH2:2]1
product: C[C:1]1(CBr)/C(=C\C(O)=[CH2:2])[O:3]1
bonds: broken C1–C2; formed C1–O3
barrier: 76.1 ± 0.7 kcal/mol
reaction energy: 52.3 ± 0.7 kcal/mol

reactant: CC1(CBr)CC(O)=[CH:1]C1=[O:2]
product: CC1(CBr)CC(O)=[C:1]=C1[OH:2]
bonds: broken C1–H3; formed O2–H3
barrier: 78.7 ± 0.7 kcal/mol
reaction energy: 50.1 ± 0.7 kcal/mol

reactant: CC1(CBr)C(=O)C=[C:2]([OH:3])[CH2:1]1
product: CC(CBr)(C(=O)C=[C:2]=[O:3])[CH3:1]
bonds: broken C1–C2, O3–H4; formed C1–H4
barrier: 84.7 ± 0.7 kcal/mol
reaction energy: 15.6 ± 0.7 kcal/mol

reactant: O=C1C(CBr)([CH3:1])C[C:2](O)=[CH:3]1
product: O=C1[C@@]2(CBr)C[C@:2](O)([CH2:1]2)[CH2:3]1
bonds: broken C1–H4; formed C1–C2, C3–H4
barrier: 89.0 ± 2.2 kcal/mol
reaction energy: 20.5 ± 0.7 kcal/mol

reactant: CC1(CBr)C(=[O:2])C=C(O)[CH2:1]1
product: CC1(CBr)C([OH:2])=CC(O)=[CH:1]1
bonds: broken C1–H3; formed O2–H3
barrier: 105.1 ± 0.7 kcal/mol
reaction energy: 18.4 ± 0.7 kcal/mol

reactant: C/C([CH:3](C)[NH:2][CH3:1])=[CH:4]\Br
product: C/C(=[CH:3]\C)[CH2:4]Br.[CH2:1]=[NH:2]
bonds: broken C1–H5, N2–C3; formed C4–H5
barrier: 56.8 ± 0.6 kcal/mol
reaction energy: 15.8 ± 0.6 kcal/mol

reactant: C/C([CH:3](C)[NH:2][CH3:1])=[CH:4]\Br
product: C/C(=[CH:3]/C)[CH2:4]Br.[CH2:1]=[NH:2]
bonds: broken C1–H5, N2–C3; formed C4–H5
barrier: 59.3 ± 0.6 kcal/mol
reaction energy: 16.1 ± 0.6 kcal/mol

reactant: C/C(=C\Br)[CH:2]([NH:1]C)[CH3:3]
product: C/C(=C\Br)[CH:2]=[CH2:3].C[NH2:1]
bonds: broken N1–C2, C3–H4; formed N1–H4
barrier: 71.6 ± 0.6 kcal/mol
reaction energy: 17.7 ± 0.6 kcal/mol

reactant: CC([NH:1]C)/[C:2](C)=[CH:3]/Br
product: C[C@@H]1[N:1](C)[C@@:2]1(C)[CH2:3]Br
bonds: broken N1–H4; formed N1–C2, C3–H4
barrier: 74.9 ± 0.6 kcal/mol
reaction energy: 8.1 ± 0.6 kcal/mol

reactant: C[NH:1][CH:2](C)/[C:3](C)=C/Br
product: C/[CH:3]=C\Br.C/[N:1]=[CH:2]\C
bonds: broken N1–H4, C2–C3; formed C3–H4
barrier: 101.2 ± 0.6 kcal/mol
reaction energy: 21.6 ± 0.6 kcal/mol

reactant: CS[C@H]1[C@H](Cl)C[C@H]1[C@@H:1]([CH3:2])[OH:3]
product: CS[C@H]1[C@H](Cl)C[C@H]1[CH:1]=[CH2:2].[OH2:3]
bonds: broken C1–O3, C2–H4; formed O3–H4
barrier: 74.0 ± 0.7 kcal/mol
reaction energy: 18.1 ± 0.7 kcal/mol

reactant: CS[C@H]1[C@H](Cl)C[C@H]1[C@@H:1]([CH3:2])[OH:3]
product: CS[C@H]1[C@H](Cl)C[C@H]1[CH:1]=[O:3].[CH4:2]
bonds: broken C1–C2, O3–H4; formed C2–H4
barrier: 92.1 ± 0.7 kcal/mol
reaction energy: 14.9 ± 0.7 kcal/mol

reactant: CS[C@H]1[C@H](Cl)C[C@H:1]1[C@@H:2](C)[OH:3]
product: CS[C@H]1[C@H](Cl)C[CH2:1]1.C[CH:2]=[O:3]
bonds: broken C1–C2, O3–H4; formed C1–H4
barrier: 96.0 ± 0.7 kcal/mol
reaction energy: 16.9 ± 0.7 kcal/mol

reactant: C[C@H]1[S:1][C@:2]1(F)[NH2:3]
product: CC([SH:1])[C:2](F)=[NH:3]
bonds: broken S1–C2, N3–H4; formed S1–H4
barrier: 23.7 ± 0.5 kcal/mol
reaction energy: -7.2 ± 0.4 kcal/mol

reactant: C[C@H]1S[C@@:1]1([NH2:2])[F:3]
product: CC1S[C:1]1=[NH:2].[FH:3]
bonds: broken C1–F3, N2–H4; formed F3–H4
barrier: 44.1 ± 0.4 kcal/mol
reaction energy: 14.8 ± 0.4 kcal/mol

reactant: C[C@@H:1]1S[C@:2]1(N)F
product: C/[CH:1]=[S+]\[C-:2](N)F
bonds: broken C1–C2
barrier: 54.3 ± 0.4 kcal/mol
reaction energy: 47.9 ± 0.4 kcal/mol

reactant: N[C@]1(F)[C@@H:2]([CH3:1])[S:3]1
product: NC(F)([CH:2]=[CH2:1])[SH:3]
bonds: broken C1–H4, C2–S3; formed S3–H4
barrier: 57.4 ± 0.4 kcal/mol
reaction energy: 2.3 ± 0.4 kcal/mol

reactant: CC/C(=C(\CC)[CH2:2][F:3])[NH2:1]
product: CCC(C(CC)=[CH2:2])=[NH:1].[FH:3]
bonds: broken N1–H4, C2–F3; formed F3–H4
barrier: 24.4 ± 0.7 kcal/mol
reaction energy: 6.8 ± 0.6 kcal/mol

reactant: CC/C([NH2:1])=[C:2](\CC)CF
product: CCC(=[NH:1])[CH:2](CC)CF
bonds: broken N1–H3; formed C2–H3
barrier: 66.7 ± 0.6 kcal/mol
reaction energy: -1.8 ± 0.6 kcal/mol

reactant: C[C@H:1]([N:2]=O)[C@:3]1(C)C[PH:4]1
product: C/[CH:1]=[C:3](\C)C[PH:4][N:2]=O
bonds: broken C1–N2, C3–P4; formed N2–P4
barrier: 29.1 ± 0.6 kcal/mol
reaction energy: -0.4 ± 2.1 kcal/mol

reactant: C[C@@]1([C@H:1](C)N=[O:2])CP1
product: CC1(/[C:1](C)=N\[OH:2])CP1
bonds: broken C1–H3; formed O2–H3
barrier: 66.0 ± 0.6 kcal/mol
reaction energy: -17.2 ± 0.6 kcal/mol